Computed reactions, easiest found (gas phase, no zero-point energy; relative to separate molecules; machine-learned potential)

product, barrier, reaction energy (kJ/mol)

# C#N.FC(F)(F)c1ccc(CCl)cc1
FC(F)(F)[C@]12C=C[C@](CCl)(C=C1)N=C2	183 ± 4	84 ± 4
FC(F)(F)C1=C[C@@H]2N=C[C@H]1C=C2CCl	183 ± 4	84 ± 4


# C=CC(=C)C.CCl
C/C=C(/C)CCCl	223 ± 9	-93 ± 2
C=CC(C)(C)CCl	240 ± 9	-88 ± 2
C=C(C)C(Cl)CC	292 ± 2	-99 ± 2
C=C(C)CCCCl	362 ± 2	-92 ± 2